Calculated reaction path (electronic energies, gas phase; machine-learned potential, ±1.3 kcal/mol)

C[SiH2]CCN(O)Br → Br.C[SiH2]CCN=O (loss of hydrogen bromide)

Reactant (Å):
C 1.7 -1.6 -0.8
Si -0.1 -1.8 -0.5
C -0.7 -0.4 0.6
C -0.5 1.0 0.0
N -0.7 2.1 1.0
O -0.4 3.3 0.3
Br -2.7 2.1 1.4
H 2.1 -2.4 -1.4
H 2.0 -0.7 -1.3
H 2.3 -1.7 0.1
H -0.9 -1.7 -1.8
H -0.4 -3.0 0.2
H -0.2 -0.4 1.6
H -1.8 -0.5 0.9
H -1.1 1.2 -0.9
H 0.6 1.2 -0.2
H -0.3 3.9 1.0

Transition state (Å), 32.3 kcal/mol above it:
C 0.2 2.1 1.7
Si -0.2 1.8 -0.1
C 0.4 0.1 -0.7
C -0.2 -1.0 0.2
N 0.2 -2.3 -0.3
O -0.7 -3.1 -0.6
Br 0.9 -3.2 -2.8
H -0.1 3.1 2.0
H 1.2 1.9 1.9
H -0.4 1.4 2.3
H 0.5 2.8 -1.0
H -1.7 1.9 -0.4
H 1.5 0.0 -0.7
H 0.0 -0.1 -1.7
H -1.3 -1.0 0.3
H 0.2 -0.9 1.2
H -0.3 -3.7 -1.3

Product (Å), at 0.7 kcal/mol:
C 0.3 2.0 2.0
Si -0.4 2.0 0.2
C 0.2 0.4 -0.6
C -0.4 -0.9 0.1
N 0.2 -2.1 -0.6
O -0.6 -2.7 -1.3
Br 1.2 -5.1 -3.0
H -0.0 3.0 2.5
H 1.4 2.0 2.0
H -0.1 1.2 2.6
H 0.1 3.1 -0.6
H -1.8 2.0 0.2
H 1.3 0.3 -0.6
H -0.1 0.4 -1.7
H -1.4 -0.9 0.0
H 0.0 -1.0 1.1
H 0.4 -4.1 -2.3

Changing bonds at start, saddle and product (Å; atoms numbered as listed): N5–Br7 1.96, 2.76, 3.94; O6–H17 0.96, 1.04, 2.01; Br7–H17 3.00, 2.03, 1.43